Calculated start, saddle point and product (gas phase, no zero-point energy; ±0.8 kcal/mol)

O=C1CC(=O)N(CCl)C(=O)N1 → O=C1CC(O)=NC(=O)N1CCl ([1,3] hydrogen shift)

Reactant (Å):
O -0.09 -2.18 0.91
C 0.08 -1.01 0.66
C 0.56 -0.04 1.70
C 0.72 1.40 1.31
O 1.10 2.26 2.07
N 0.40 1.69 -0.00
C -0.04 0.83 -0.99
O -0.29 1.22 -2.10
N -0.16 -0.51 -0.62
C -0.69 -1.41 -1.60
Cl -2.47 -1.49 -1.52
H 1.52 -0.40 2.08
H -0.13 -0.09 2.54
H 0.50 2.65 -0.29
H -0.43 -1.05 -2.59
H -0.31 -2.41 -1.40

Transition state (Å), 47.2 kcal/mol above it:
O -0.09 -2.18 0.90
C 0.07 -1.02 0.63
C 0.55 -0.04 1.68
C 0.67 1.34 1.16
O 1.04 2.38 1.79
N 0.39 1.69 -0.08
C -0.05 0.83 -1.06
O -0.31 1.16 -2.18
N -0.17 -0.53 -0.65
C -0.70 -1.45 -1.62
Cl -2.48 -1.53 -1.53
H 1.52 -0.38 2.05
H -0.14 -0.07 2.52
H 0.77 2.80 0.55
H -0.44 -1.10 -2.61
H -0.32 -2.44 -1.40

Product (Å), at +13.4 kcal/mol:
O -0.09 -2.17 0.93
C 0.06 -1.02 0.60
C 0.53 0.03 1.57
C 0.63 1.39 0.97
O 1.04 2.30 1.84
N 0.35 1.73 -0.22
C -0.09 0.76 -1.13
O -0.37 1.04 -2.26
N -0.19 -0.58 -0.69
C -0.72 -1.54 -1.63
Cl -2.50 -1.63 -1.54
H 1.51 -0.27 1.95
H -0.15 0.04 2.42
H 1.06 3.15 1.36
H -0.46 -1.23 -2.63
H -0.34 -2.52 -1.37

Bond lengths, start to saddle to product (Å; atoms in order): N6–H14 1.01, 1.33, 2.24; O5–H14 2.47, 1.33, 0.97